Calculated reactions, lowest barriers found (gas phase, electronic energies; reactants and products apart; closed-shell steps only)

# CC(C)COCCC#N
1. C#N.C=COCC(C)C; barrier 364 ± 9 kJ/mol; ΔE = +109 ± 3 kJ/mol
2. C=C=NCC(C)C.C=O; barrier 384 ± 3 kJ/mol; ΔE = +176 ± 3 kJ/mol
3. CC(C)COCC=C=N; barrier 393 ± 3 kJ/mol; ΔE = +113 ± 3 kJ/mol
4. CC(C)C1OCCC1=N; barrier 400 ± 3 kJ/mol; ΔE = -6 ± 3 kJ/mol
5. CC1(C)COCC[C]N1; barrier 406 ± 3 kJ/mol; ΔE = +176 ± 3 kJ/mol

---

# OCCOCCCl
1. C=COCCO.Cl; barrier 265 ± 2 kJ/mol; ΔE = +68 ± 2 kJ/mol
2. CC(Cl)OCCO; barrier 273 ± 2 kJ/mol; ΔE = -29 ± 2 kJ/mol
3. CCOCC(O)Cl; barrier 307 ± 2 kJ/mol; ΔE = -20 ± 2 kJ/mol
4. C=CO.OCCCl; barrier 313 ± 2 kJ/mol; ΔE = +49 ± 2 kJ/mol
5. C=COCCCl.O; barrier 318 ± 2 kJ/mol; ΔE = +38 ± 2 kJ/mol
6. C=O.COCCCl; barrier 449 ± 2 kJ/mol; ΔE = +91 ± 2 kJ/mol

---

# C=CC=C.COCCF
1. C/C=C\CC(F)COC; barrier 247 ± 9 kJ/mol; ΔE = -104 ± 3 kJ/mol
2. C=CCCCOCCF; barrier 284 ± 9 kJ/mol; ΔE = -87 ± 3 kJ/mol
3. C=CC(CCF)COC; barrier 311 ± 3 kJ/mol; ΔE = -91 ± 3 kJ/mol
4. C=CC(C)COCCF; barrier 326 ± 3 kJ/mol; ΔE = -97 ± 3 kJ/mol

---

# C=CC=C.COCc1cccs1
1. C=C[C@H]1C[C@H]2C=C[C@]1(COC)S2; barrier 135 ± 4 kJ/mol; ΔE = -10 ± 4 kJ/mol

---

# C=CC=C.COCF
1. C/C=C\CCOCF; barrier 234 ± 9 kJ/mol; ΔE = -93 ± 2 kJ/mol
2. C/C=C\CC(F)OC; barrier 238 ± 9 kJ/mol; ΔE = -110 ± 2 kJ/mol
3. C=C[C@H](C)[C@@H](F)OC; barrier 387 ± 3 kJ/mol; ΔE = -108 ± 2 kJ/mol
4. C=CC(C)COCF; barrier 393 ± 2 kJ/mol; ΔE = -97 ± 2 kJ/mol

---

# C=CC=C.COCC(C)C
1. C=CC(CC)OCC(C)C; barrier 349 ± 2 kJ/mol; ΔE = -104 ± 2 kJ/mol
2. C=CC(=C)CC(C)C.CO; barrier 417 ± 2 kJ/mol; ΔE = -37 ± 2 kJ/mol
3. C=C/C=C/C.CC(C)CO; barrier 417 ± 2 kJ/mol; ΔE = -50 ± 2 kJ/mol